Isomers by computed energy, kcal/mol (gas phase, no zero-point energy; best shapes found)

isomer,energy
O=C1CC2(C=NCC2)S1,0.0
O=C=C[C@]12CCN[C@H]1S2,18.5 ± 0.7
O=C=CC1(S)C=NCC1,20.3 ± 0.7
OC1=CC2(C=NCC2)S1,23.3 ± 0.7
O=C[C@H]1[C@H]2N=CC[C@@]12S,24.9 ± 0.7
CC/N=C\C(=S)C=C=O,29.8 ± 0.7
[O+]#CCC1([S-])C=NCC1,54.4 ± 2.1

isomer,energy
CC(=O)OC(=O)CC(F)(F)F,0.0
CC(=O)O/C(O)=C\C(F)(F)F,16.8 ± 0.8
C=C(O)OC(=O)CC(F)(F)F,19.4 ± 0.8

isomer,energy
CC1(F)CNCC1=C=O,0.0
C=NCC(=C=O)C(C)F,15.8 ± 0.6
C=C(F)CNCC#CO,52.6 ± 0.6

isomer,energy
C=C1CCCC1(C)F,0.0
CC1=C(CF)CCC1,1.7 ± 0.6
C[C@H]1[C@@H]2CC[C@]12CF,32.4 ± 0.6